[1,3] hydrogen shift, calculated barrier and reaction energy (gas phase, electronic energies; closed-shell steps only; from a machine-learned potential)

barrier, reaction energy in eV
O=C(O)C/C(CCl)=N/O | O=C(O)/C=C(\CCl)NO | 2.62 ± 0.03 | +0.37 ± 0.03
CP(C)/C(COC(F)(F)F)=N\O | CP(C)/C(=C\OC(F)(F)F)NO | 2.82 ± 0.04 | +0.64 ± 0.04
CC(=N)PC(C)=O | CC(=O)/P=C(\C)N | 1.58 ± 0.02 | -0.16 ± 0.02
CC/C=N/O | CCCN=O | 3.33 ± 0.02 | +0.68 ± 0.02
C/C(=N/O)B(O)O | C=C(NO)B(O)O | 2.96 ± 0.02 | +0.65 ± 0.02
C/C(=N\O)C1CC1 | CC(NO)=C1CC1 | 3.20 ± 0.02 | +1.05 ± 0.02
C=CC/C=C(\Br)OC | C/C=C/C=C(\Br)OC | 3.42 ± 0.02 | -0.29 ± 0.02
CC1=NC(=O)CC1C | CC1=NC(O)=CC1C | 3.32 ± 0.03 | +0.57 ± 0.02
CS/C(C)=N\C(C)(C)S | CS/C(C)=[NH+]\C(C)(C)[S-] | 1.31 ± 0.03 | +1.01 ± 0.03
Cc1ccc(C/C=N/O)cc1 | Cc1ccc(CCN=O)cc1 | 3.33 ± 0.03 | +0.68 ± 0.03
C/C(=N/O)c1ccccc1 | C=C(NO)c1ccccc1 | 2.82 ± 0.03 | +0.52 ± 0.03
CC/C(C)=C(N)\C(C)=N\N | CCC(C)C(=N)/C(C)=N/N | 2.96 ± 0.03 | -0.20 ± 0.03
O/N=C/CCCl | ON/C=C/CCl | 2.94 ± 0.02 | +0.55 ± 0.02
C=C(NO)C(CN)CO | C/C(=N/O)C(CN)CO | 2.52 ± 0.03 | -0.61 ± 0.03
N/C(F)=C1\CCCO1 | N=C(F)C1CCCO1 | 2.90 ± 0.02 | -0.43 ± 0.02